CN(C)/C=C/c1cccs1 with 12 partners: lowest calculated barriers found (electronic energies, gas phase; relative to separate molecules; closed-shell steps only; ±0.8 kcal/mol)

pyrrole: CN(C)[C@H](Cc1cccs1)[C@@H]1C=CN=C1, barrier 36.4 kcal/mol, ΔE 3.5 kcal/mol
imidazole: CN(C)[C@H]1[C@H](c2cccs2)[C@@H]2N=C[C@H]1N2, barrier 36.9 kcal/mol, ΔE 4.0 kcal/mol
hydrazoic acid: CN(C)C(Cc1cccs1)N=[N+]=[N-], barrier 15.0 kcal/mol, ΔE -13.4 kcal/mol
methanol: COC(Cc1cccs1)N(C)C, barrier 41.5 kcal/mol, ΔE -13.5 kcal/mol
phosphine: CN(C)C(P)/C=C1\CC=CS1, barrier 36.8 kcal/mol, ΔE 4.4 kcal/mol
hydrogen peroxide: CN(C)C(Cc1cccs1)OO, barrier 33.6 kcal/mol, ΔE -15.1 kcal/mol
hydrogen cyanide: CN(C)C(C#N)/C=C1\CC=CS1, barrier 31.5 kcal/mol, ΔE -1.7 kcal/mol
vinyl alcohol: CN(C)/C=C/C1=CC(CC=O)CS1, barrier 33.1 kcal/mol, ΔE -14.8 kcal/mol
silane: CN(C)/C=C/C1([SiH3])C=CCS1, barrier 43.8 kcal/mol, ΔE -4.9 kcal/mol
water: CN(C)C(O)Cc1cccs1, barrier 41.6 kcal/mol, ΔE -8.7 kcal/mol
hydrazine: CN(C)C(/C=C1\CC=CS1)NN, barrier 40.4 kcal/mol, ΔE 3.7 kcal/mol
dimethylamine: CN(C)C(/C=C1\CC=CS1)N(C)C, barrier 40.6 kcal/mol, ΔE 4.3 kcal/mol